Computed activation energies (electronic energies, gas phase; closed-shell steps only; ±3 kJ/mol)

reactant: C1CC(C2=NOCC2)C1
product: C/C=C(\N=O)C1CCC1
barrier: 337 kJ/mol

reactant: C1CC(C2=NOCC2)C1
product: C=CC(N=O)C1CCC1
barrier: 354 kJ/mol

reactant: C1CC(C2=NOCC2)C1
product: C1CC([C@]23C[C@H]2ON3)C1
barrier: 412 kJ/mol